Lowest calculated barriers found (gas phase, electronic energies; products apart; ±3 kJ/mol)

Reactions of CC1(C)[C@@H](O)[C@]1(C)S

| product | reaction energy (kJ/mol) | barrier (kJ/mol) |
|---|---|---|
| CC(=S)C(O)C(C)C | -64 | 221 |
| CC(=S)C(C)(C)CO | -51 | 226 |

Reactions of C=C(CN)C(F)OCN

| product | reaction energy (kJ/mol) | barrier (kJ/mol) |
|---|---|---|
| C/C(=C/F)CN.NC=O | -16 | 222 |
| C=C(CN)C(O)F.C=N | +55 | 223 |
| C=O.NCC(=CF)CN | +102 | 250 |
| C=C(CN)C(=O)F.CN | -10 | 259 |
| NC[C@@H]1CNCO[C@@H]1F | -63 | 259 |
| NCO[C@@H](F)[C@H]1C[C@H]1N | +13 | 304 |
| C=CC(F)OCN.C=N | +105 | 460 |